Computed reactions, easiest found (gas phase, no zero-point energy; reactants and products apart)

Start: C#C/C(=C/O)C1(CC)CC1

| product | reaction energy (kcal/mol) | barrier (kcal/mol) | kind |
|---|---|---|---|
| C#CC(C=O)=C(CC)CC | -14 ± 1 | 47 ± 1 |  |
| CC[C@@]12C[C@@H]1C=C=C2CO | +42 ± 2 | 136 ± 1 |  |

---

Start: CC(=N)C/N=C\N

| product | reaction energy (kcal/mol) | barrier (kcal/mol) | kind |
|---|---|---|---|
| CC1(N)CN1C=N | +21 ± 1 | 45 ± 1 |  |
| CC1(N)CN=CN1 | -8 ± 1 | 52 ± 1 |  |

---

Start: C[C@@H]1CO[C@@]1(F)Br

| product | reaction energy (kcal/mol) | barrier (kcal/mol) | kind |
|---|---|---|---|
| Br.CC1=C(F)OC1 | +30 ± 1 | 41 ± 1 | loss of hydrogen bromide |
| C=CC.O=C(F)Br | +2 ± 1 | 54 ± 1 | retro-[2+2] cycloaddition |
| C/C=C(\F)Br.C=O | +23 ± 1 | 74 ± 1 | retro-[2+2] cycloaddition |
| C[C@@]1(F)OC[C@@H]1Br | -2 ± 1 | 80 ± 1 |  |
| C/C(CO)=C(/F)Br | +3 ± 1 | 97 ± 1 |  |

---

Start: N=N[C@@H]1[SiH2][C@@H]1O

| product | reaction energy (kcal/mol) | barrier (kcal/mol) | kind |
|---|---|---|---|
| N/N=C\[SiH2]C=O | -26 ± 1 | 26 ± 1 |  |
| N/N=C/[SiH2]C=O | -25 ± 1 | 34 ± 1 |  |

---

Start: NSOC(=O)O.O=C1NC1CF

| product | reaction energy (kcal/mol) | barrier (kcal/mol) | kind |
|---|---|---|---|
| NSO.O=C(O)N1C(=O)C1CF | +3 ± 1 | 52 ± 1 |  |

---

Start: C[C@@]12O[C@]1(F)CC[C@H]2O

| product | reaction energy (kcal/mol) | barrier (kcal/mol) | kind |
|---|---|---|---|
| C[C@@]12O[C@@H]1CCC2=O.F | +3 ± 1 | 49 ± 1 | loss of hydrogen fluoride |
| C/C=C(\O)CCC(=O)F | -19 ± 1 | 54 ± 1 |  |
| C=C1[C@H](O)CC[C@]1(O)F | -9 ± 1 | 56 ± 1 |  |
| C[C@@]1(O)[C@@H]2CC[C@@]1(F)O2 | +5 ± 1 | 62 ± 1 |  |
| CC(=O)[C@]1(F)CC[C@H]1O | 0 ± 1 | 63 ± 1 |  |
| C[C@@]1(O)C(F)=CC[C@H]1O | -4 ± 1 | 66 ± 1 |  |
| C[C@]12C=CC[C@@]1(F)O2.O | +15 ± 1 | 71 ± 1 | loss of water |
| CC[C@@]1(F)O[C@@]1(C)C=O | +6 ± 1 | 85 ± 1 |  |